Computed reactions and barriers (gas phase, electronic energies; products apart; closed-shell steps only; ±0.6 kcal/mol)

CC[C@H](Cl)[C@@:1]1([Cl:2])P(S)CN[NH:3]1 → CCC(Cl)[C:1]1=[N:3]NCP1S.[ClH:2] (loss of hydrogen chloride): broken C1–Cl2, N3–H4; formed Cl2–H4; Ea = 21.6 kcal/mol, ΔE 1.2 kcal/mol

CC1CC[NH:1][CH2:2][N:3]1C → CC(CC[N:1]=[CH2:2])[NH:3]C (rearrangement): broken N1–H4, C2–N3; formed N3–H4; Ea = 61.1 kcal/mol, ΔE 15.3 kcal/mol

CC1[CH2:1]CNC[N:2]1C → CC1[CH-:1]CNC[NH+:2]1C (hydrogen shift): broken C1–H3; formed N2–H3; Ea = 76.6 kcal/mol, ΔE 66.8 kcal/mol

C[N:3]1CNCC[CH:2]1[CH3:1] → C[NH:3]CNCC[CH:2]=[CH2:1] (rearrangement): broken C1–H4, C2–N3; formed N3–H4; Ea = 76.8 kcal/mol, ΔE 20.1 kcal/mol

CC1N(C)C[NH:3][CH2:2][CH2:1]1 → CC(N(C)C[NH2:3])[CH:1]=[CH2:2] (rearrangement): broken C1–H4, C2–N3; formed N3–H4; Ea = 77.5 kcal/mol, ΔE 18.4 kcal/mol